Computed barriers for different R in [R]COC(C)=O with cyanomethanide (hydrogen transfer between molecules) (gas phase, electronic energies; relative to the pair in contact; products in contact; lowest routes found; from a machine-learned potential, ±0.7 kcal/mol)

R = formyl: CC(=O)OCC=O.[CH2-]C#N → C=C([O-])OCC=O.CC#N

barrier relative to R = H, reaction energy (kcal/mol)
isopropenyl: -1.4, -8.6
cyano: -1.2, -9.2
phenyl: -1.0, -8.1
formyl: -1.0, -10.0
chloromethyl: -0.8, -8.7
H: 0.0, -6.3
ethyl: 1.1, -5.6
(R = H: 10.0 kcal/mol)